Calculated reactions, lowest barriers found (electronic energies, gas phase; products apart, ions in contact; closed-shell steps only; from a machine-learned potential)

Reactions of O=C1C(OCl)CN1S
- OC1=[N+]([S-])CC1OCl: ΔE 13.3 ± 0.6 kcal/mol, barrier 21.8 ± 0.6 kcal/mol
- O=CCN(S)C(=O)Cl: ΔE -53.1 ± 0.6 kcal/mol, barrier 33.8 ± 2.1 kcal/mol
- O=C1C(O)C[N+]1=S.[Cl-]: ΔE 12.1 ± 2.1 kcal/mol, barrier 48.6 ± 0.6 kcal/mol
- C=COCl.O=C=NS: ΔE 13.7 ± 0.6 kcal/mol, barrier 55.3 ± 0.6 kcal/mol
- [O-]C1=N[SH+]CC1OCl: ΔE 12.3 ± 0.6 kcal/mol, barrier 61.5 ± 2.1 kcal/mol

* * *

Reactions of CC(=N)C1(CC=N)OCO1
- C=O.CC(=N)C(=O)CC=N: ΔE -2.4 ± 0.7 kcal/mol, barrier 41.5 ± 0.7 kcal/mol

* * *

Reactions of CC[SiH2]C(C)(N)CC
- CC[SiH-]C(C)([NH3+])CC: ΔE 52.0 ± 0.6 kcal/mol, barrier 58.4 ± 0.6 kcal/mol
- CC[C@H](C)[Si@H](N)CC: ΔE -29.1 ± 0.6 kcal/mol, barrier 64.3 ± 0.6 kcal/mol
- C=C(CC)[SiH2]CC.N: ΔE 12.8 ± 0.6 kcal/mol, barrier 70.4 ± 0.6 kcal/mol
- C.CC[SiH2]C(=N)CC: ΔE 14.0 ± 0.6 kcal/mol, barrier 79.8 ± 2.1 kcal/mol
- CC.CC[SiH2]C(C)=N: ΔE 15.7 ± 0.6 kcal/mol, barrier 100.4 ± 0.6 kcal/mol

* * *

Reactions of C=C1CCOC1N=C=S
- N#CSCC1=COCC1: ΔE 2.1 ± 0.6 kcal/mol, barrier 19.7 ± 0.6 kcal/mol
- C=C(/C=N\C=S)CC=O: ΔE 16.1 ± 0.6 kcal/mol, barrier 54.9 ± 0.6 kcal/mol
- C=C(C=O)CCN=C=S: ΔE -5.0 ± 0.6 kcal/mol, barrier 68.4 ± 0.6 kcal/mol
- C/C(=C\N=C=S)CC=O: ΔE -4.5 ± 0.6 kcal/mol, barrier 72.8 ± 2.1 kcal/mol
- C/C(=C/N=C=S)CC=O: ΔE -4.9 ± 0.6 kcal/mol, barrier 72.9 ± 2.1 kcal/mol
- S=C1CC2=CCOC2N1: ΔE -6.1 ± 0.6 kcal/mol, barrier 83.7 ± 0.6 kcal/mol
- C=CC(=C)C(O)N=C=S: ΔE 6.8 ± 0.6 kcal/mol, barrier 83.8 ± 0.6 kcal/mol